Substituent effects on [R]CC=O with methylamine (addition), calculated (gas phase, electronic energies; relative to separate molecules; lowest routes found; ±0.5 kcal/mol)

R = ethyl: CCCC=O.CN → CCCC(O)NC

R,barrier / kcal/mol,reaction energy / kcal/mol
formyl,20.4,-17.2
carbamoyl,20.6,-17.1
methoxy,21.0,-18.0
ethynyl,21.4,-16.8
carboxy,24.1,-16.4
methylthio,24.2,-15.2
H,25.9,-13.7
ethyl,26.3,-12.7